Computed reactions, easiest found (gas phase, no zero-point energy; closed-shell steps only; machine-learned potential, ±0.8 kcal/mol)

reaction, reaction energy, barrier (kcal/mol)
Fc1cc(-c2ccco2)on1 -> C=C=CC(=O)c1cc(F)no1 | 30.3 | 95.1
Fc1cc(-c2ccco2)on1 -> O=CCC#Cc1cc(F)no1 | 35.2 | 102.0